Loss of chloride: 4 computed examples (electronic energies, gas phase; products in contact; closed-shell steps only; ±3 kJ/mol)

barrier, reaction energy in kJ/mol
C=CC(N)(Cl)N(C)N → C=CC(=N)[NH+](C)N.[Cl-]: 223, 92
CN(C)C(Cl)C1(CO)CC1 → C[N+]1(C)C=C(CO)CC1.[Cl-]: 315, 37
CSC[C@H](N)[C@@H](O)Cl → CSCC([NH3+])[C]O.[Cl-]: 301, 257
CN[C@H](C)[C@H](Cl)C(C)=O → C/[NH+]=C/C(C)C(C)=O.[Cl-]: 231, 1